Computed reactions, easiest found (gas phase, electronic energies; closed-shell steps only; ±0.7 kcal/mol)

From CC1CN(C)/C(=N/CN)S1

| product | barrier (kcal/mol) | reaction energy (kcal/mol) | kind |
|---|---|---|---|
| CC(=S)CN(C)/C=N/CN | 80.8 | +20.9 |  |